Lowest calculated barriers found (gas phase, no zero-point energy; reactants and products apart; closed-shell steps only; from a machine-learned potential)

Reactions of C[C@H]([C@@H](C)Cl)[C@H](C)N

| product | barrier (kcal/mol) | reaction energy (kcal/mol) |
|---|---|---|
| C=C[C@@H](C)[C@H](C)N.Cl | 54.0 ± 0.6 | 20.2 ± 0.6 |
| C=C[C@H](C)[C@@H](C)Cl.N | 73.1 ± 0.6 | 15.9 ± 0.6 |
| CC=N.CCC(C)Cl | 102.7 ± 0.6 | 17.2 ± 0.6 |
| C.C/C(=C/N)C(C)Cl | 105.3 ± 0.6 | 16.1 ± 0.6 |


Reactions of C=C1C[C@](C)(CO)[C@H](O)S1

| product | barrier (kcal/mol) | reaction energy (kcal/mol) |
|---|---|---|
| CC(=S)CC(C)(C=O)CO | 43.3 ± 0.7 | 9.3 ± 0.7 |
| C=C(S)CC(C)(C=O)CO | 46.6 ± 0.7 | 12.3 ± 0.7 |
| C=CCC(C)(CO)C(O)=S | 89.5 ± 0.7 | 7.0 ± 0.7 |
| C=C(CC(C)CO)SC=O | 93.8 ± 0.7 | 11.5 ± 0.7 |
| C=C=C[C@](C)(CO)[C@H](O)S | 94.3 ± 0.7 | 34.6 ± 0.7 |
| C=C1C[C@@H](C)[C@H](O)S1.C=O | 101.3 ± 0.7 | 21.5 ± 0.7 |


Reactions of CC[C@H]1C[C@@]1(C)CC

| product | barrier (kcal/mol) | reaction energy (kcal/mol) |
|---|---|---|
| CC/C=C/C(C)CC | 69.4 ± 2.0 | -6.0 ± 0.3 |
| C=C(CC)C(C)CC | 78.7 ± 0.3 | -6.0 ± 0.3 |


Reactions of COC1C=CO1.O=C(CP)CCl

| product | barrier (kcal/mol) | reaction energy (kcal/mol) |
|---|---|---|
| CO[C@H]1C[C@@H](O/C(=C\P)CCl)O1 | 27.2 ± 0.8 | -19.8 ± 0.9 |
| CO[C@H]1C[C@@H](O/C(=C\Cl)CP)O1 | 30.2 ± 0.9 | -19.3 ± 0.9 |